Computed reactions, easiest found (gas phase, electronic energies; products apart)

From C=CCC(C)(Cl)OC(=C)C
- C=CCC(=C)OC(=C)C.Cl: barrier 34.6 ± 0.7 kcal/mol; energy change 20.0 ± 0.7 kcal/mol  (loss of hydrogen chloride)
- C=C/C=C(\C)OC(=C)C.Cl: barrier 35.8 ± 0.7 kcal/mol; energy change 14.2 ± 0.7 kcal/mol  (loss of hydrogen chloride)
- C=CCC(=C)Cl.CC(C)=O: barrier 48.4 ± 0.7 kcal/mol; energy change 6.3 ± 0.7 kcal/mol  (loss of acetone)
- C=C/C=C(\C)Cl.CC(C)=O: barrier 48.9 ± 0.7 kcal/mol; energy change 0.7 ± 0.7 kcal/mol  (loss of acetone)
- C=C(C)O.C=C/C=C(/C)Cl: barrier 65.9 ± 0.7 kcal/mol; energy change 10.6 ± 0.7 kcal/mol
- C=C(C)OC(=C)Cl.C=CC: barrier 67.6 ± 0.7 kcal/mol; energy change 28.6 ± 0.7 kcal/mol  (loss of propene)

From COc1sc(=O)[nH]c1O
- COc1sc(O)nc1O: barrier 49.3 ± 0.6 kcal/mol; energy change 6.7 ± 0.6 kcal/mol  ([1,3] hydrogen shift)
- COC(=S)/C(O)=N\C=O: barrier 68.6 ± 0.6 kcal/mol; energy change 9.7 ± 0.7 kcal/mol
- COC(=S)C(O)N=C=O: barrier 68.7 ± 0.6 kcal/mol; energy change 0.6 ± 0.7 kcal/mol
- COc1sc([O-])nc1[OH2+]: barrier 70.6 ± 0.6 kcal/mol; energy change 64.6 ± 0.6 kcal/mol  ([1,3] hydrogen shift)

From N=C(S)C1(O)CC1
- NC(=S)C1(O)CC1: barrier 30.3 ± 0.5 kcal/mol; energy change -13.0 ± 0.5 kcal/mol  ([1,3] hydrogen shift)
- OC1=C(S)NCC1: barrier 54.4 ± 2.1 kcal/mol; energy change -11.4 ± 0.5 kcal/mol  ([1,3] shift of a group)
- CCC(=O)C(=N)S: barrier 74.1 ± 0.5 kcal/mol; energy change -18.4 ± 0.5 kcal/mol
- N#CS.OC1CC1: barrier 85.3 ± 0.5 kcal/mol; energy change 19.0 ± 0.5 kcal/mol

From C=NNC/C(F)=N\C(C)=O
- C=NN/C=C(F)/N=C(/C)O: barrier 34.7 ± 0.7 kcal/mol; energy change 8.0 ± 0.7 kcal/mol  ([1,5] hydrogen shift)
- CC1(O)CN=NCC(F)=N1: barrier 52.4 ± 0.7 kcal/mol; energy change 6.2 ± 0.7 kcal/mol
- C=NN(CC(=N)F)C(C)=O: barrier 57.8 ± 0.7 kcal/mol; energy change -11.0 ± 0.7 kcal/mol
- C=NNC/C(F)=[NH+]\C(=C)[O-]: barrier 68.7 ± 0.7 kcal/mol; energy change 38.2 ± 0.7 kcal/mol  ([1,3] hydrogen shift)
- C.C=NN/C=C(\F)N=C=O: barrier 77.1 ± 0.7 kcal/mol; energy change 16.3 ± 0.7 kcal/mol  (loss of methane)

From CC1=C[C@@H](P)[C@@H]1O
- CC(/C=C/P)=C\O: barrier 25.7 ± 0.5 kcal/mol; energy change -11.5 ± 0.5 kcal/mol  (ring opening)
- CC(/C=C\P)=C/O: barrier 40.7 ± 0.5 kcal/mol; energy change -9.8 ± 0.5 kcal/mol  (ring opening)
- C[C@@]12C[C@@H](P)[C@@H]1O2: barrier 74.3 ± 0.5 kcal/mol; energy change 10.2 ± 0.5 kcal/mol
- C/C=C/C(P)C=O: barrier 75.2 ± 0.5 kcal/mol; energy change -14.3 ± 0.5 kcal/mol

From CCO/C(C#N)=C(/F)PCC
- C=C.CCPC(F)C(=O)C#N: barrier 49.1 ± 0.8 kcal/mol; energy change 14.7 ± 0.8 kcal/mol  (loss of ethylene)
- CC.CC/P=C(\F)C(=O)C#N: barrier 59.8 ± 0.8 kcal/mol; energy change 9.1 ± 0.8 kcal/mol  (loss of ethane)
- CCOC(=C=PCC)C#N.F: barrier 68.0 ± 0.8 kcal/mol; energy change 15.9 ± 0.8 kcal/mol  (loss of hydrogen fluoride)
- CCP/C(F)=C1/[C]NC(C)O1: barrier 82.9 ± 0.8 kcal/mol; energy change 26.9 ± 0.8 kcal/mol